Calculated reactions (gas phase, electronic energies; relative to separate molecules; closed-shell steps only; from a machine-learned potential)

Reactant: C1OC2(CS2)O1.CC(=O)C1N=N1
Product: CC(=O)C1(C2(CS)OCO2)N=N1
Barrier: 166 ± 4 kJ/mol

* * *

Reactant: CN1CCC1(Cl)CCl
Product: CN1CC/C1=C\Cl.Cl
Barrier: 105 ± 2 kJ/mol

Reactant: CN1CCC1(Cl)CCl
Product: CN1CC=C1CCl.Cl
Barrier: 134 ± 2 kJ/mol

Reactant: CN1CCC1(Cl)CCl
Product: C[NH+]1CC/C1=C\Cl.[Cl-]
Barrier: 274 ± 2 kJ/mol

Reactant: CN1CCC1(Cl)CCl
Product: C/N=C(\Cl)CCl.C=C
Barrier: 278 ± 9 kJ/mol

* * *

Reactant: C/C(N)=C(\C(C)C)C(C)[SiH2]O
Product: CC(=N)[C@@H](C(C)C)[C@@H](C)[SiH2]O
Barrier: 293 ± 3 kJ/mol

Reactant: C/C(N)=C(\C(C)C)C(C)[SiH2]O
Product: C.C=C(N)/C(=C\C)C(C)[SiH2]O
Barrier: 340 ± 3 kJ/mol

Reactant: C/C(N)=C(\C(C)C)C(C)[SiH2]O
Product: C.CC(C)C(=C=N)C(C)[SiH2]O
Barrier: 436 ± 9 kJ/mol

* * *

Reactant: CCNC(C)(S)C#N
Product: CC[NH2+]C(C)([S-])C#N
Barrier: 116 ± 2 kJ/mol

Reactant: CCNC(C)(S)C#N
Product: CC/N=C(\C)C#N.S
Barrier: 170 ± 2 kJ/mol

Reactant: CCNC(C)(S)C#N
Product: C#N.CCNC(C)=S
Barrier: 171 ± 2 kJ/mol

Reactant: CCNC(C)(S)C#N
Product: CC(S)=C=N.CC=N
Barrier: 273 ± 2 kJ/mol

Reactant: CCNC(C)(S)C#N
Product: CCNC1(C)SC1=N
Barrier: 276 ± 2 kJ/mol

* * *

Reactant: C[C@@H]1C=N[C@@](C)(Cl)O1
Product: Cc1cnc(C)o1.Cl
Barrier: 115 ± 2 kJ/mol

Reactant: C[C@@H]1C=N[C@@](C)(Cl)O1
Product: CC1=N[C@H](Cl)[C@@H](C)O1
Barrier: 130 ± 2 kJ/mol

Reactant: C[C@@H]1C=N[C@@](C)(Cl)O1
Product: C=C(Cl)/N=C\C(C)O
Barrier: 288 ± 2 kJ/mol

Reactant: C[C@@H]1C=N[C@@](C)(Cl)O1
Product: C[C@@H]1C=N[C@@H](CCl)O1
Barrier: 290 ± 3 kJ/mol

Reactant: C[C@@H]1C=N[C@@](C)(Cl)O1
Product: C=C/C=N\C(C)(O)Cl
Barrier: 303 ± 2 kJ/mol

* * *

Reactant: CCBC(F)(F)CBr
Product: CCC(F)(BF)CBr
Barrier: 78 ± 2 kJ/mol

Reactant: CCBC(F)(F)CBr
Product: C=C(F)F.CCBBr
Barrier: 126 ± 2 kJ/mol

Reactant: CCBC(F)(F)CBr
Product: CCB/C(F)=C\Br.F
Barrier: 279 ± 2 kJ/mol

* * *

Reactant: CN1NCC(=O)C1=S
Product: C/N=C1\SC1=O.C=N
Barrier: 229 ± 2 kJ/mol

Reactant: CN1NCC(=O)C1=S
Product: CN1NC2[S+]3C1C23[O-]
Barrier: 279 ± 3 kJ/mol

Reactant: CN1NCC(=O)C1=S
Product: CN1N[C@@H]2S[C@H]1C2=O
Barrier: 279 ± 3 kJ/mol

Reactant: CN1NCC(=O)C1=S
Product: Cn1[nH]cc(O)c1=S
Barrier: 311 ± 2 kJ/mol

Reactant: CN1NCC(=O)C1=S
Product: C/N=N/CC(=O)C=S
Barrier: 312 ± 9 kJ/mol

Reactant: CN1NCC(=O)C1=S
Product: C[NH+]1NC=C([O-])C1=S
Barrier: 330 ± 2 kJ/mol

Reactant: CN1NCC(=O)C1=S
Product: CN1C(=S)C2(O)CN12
Barrier: 374 ± 2 kJ/mol

* * *

Reactant: CC1=NC(N)=NCC1
Product: C=N/C(N)=N\C(=C)C
Barrier: 178 ± 2 kJ/mol

Reactant: CC1=NC(N)=NCC1
Product: CC1CC=NC(N)=N1
Barrier: 187 ± 2 kJ/mol

Reactant: CC1=NC(N)=NCC1
Product: CC1=CCNC(N)=N1
Barrier: 206 ± 2 kJ/mol

Reactant: CC1=NC(N)=NCC1
Product: CC1=NC(=N)NCC1
Barrier: 206 ± 2 kJ/mol

Reactant: CC1=NC(N)=NCC1
Product: CC1=[NH+]C(=N)[N-]CC1
Barrier: 217 ± 2 kJ/mol

Reactant: CC1=NC(N)=NCC1
Product: C=C1CCNC(N)=N1
Barrier: 266 ± 2 kJ/mol

Reactant: CC1=NC(N)=NCC1
Product: C[C@@]12C[C@@H]1NC(N)=N2
Barrier: 292 ± 2 kJ/mol

Reactant: CC1=NC(N)=NCC1
Product: NC1=NCCC2CN12
Barrier: 334 ± 9 kJ/mol